Computed reactions, easiest found (gas phase, electronic energies; products apart; closed-shell steps only)

CCC(C)(CC)C(C)SC

| product | barrier (kJ/mol) | reaction energy (kJ/mol) |
|---|---|---|
| C=CC(C)(CC)CC.CS | 289 ± 3 | 94 ± 3 |
| C.CC[C@]1(C)[C@H](C)S[C@@H]1C | 394 ± 9 | 46 ± 3 |